Calculated reactions (gas phase, electronic energies; relative to separate molecules)

product, barrier (kcal/mol)

# CC#CCN.CC[B-]#[O+].[C-]#[O+]
C=C=C(CN)C1(O)OB1CC	47.9 ± 0.8
CC(CCB=O)C(=C=O)CN	75.6 ± 2.1

---

# C=CCCPC(O)O
C=CCCPC=O.O	46.2 ± 0.6  (loss of water)
C=CCCP.O=CO	48.8 ± 0.6  (loss of formic acid)
OC(O)P1CCCC1	55.2 ± 0.6
C=CCC/P=C/O.O	55.2 ± 0.6  (loss of water)
C=CCC/P=C\O.O	56.8 ± 0.6  (loss of water)
OC1OCCCCP1	61.5 ± 0.6
OC1(O)CCCCP1	99.2 ± 0.6

---

# CC/C(N)=C(/C)SN
C/C=C(\N)C(C)=S.N	53.4 ± 2.1  (loss of ammonia)
CCC(N)C(C)=S=N	80.5 ± 2.1  ([1,4] hydrogen shift)

---

# CN1N2CSCN12.FC1=C=[PH]=C1Cl
CN1N2CSC[N+]12C1=C(F)[C-](Cl)P1	-6.1 ± 0.9  (addition)
CN1N2CSC[N+]12P12=CC1(F)[C-]2Cl	21.7 ± 0.9

---

# C=CC(=N)Cl.C=NN=C
C=NN1CC=C(Cl)NC1	30.4 ± 0.6  ([4+2] cycloaddition)
C=C=C(Cl)NCNN=C	47.0 ± 0.6  (addition)

---

# CC1(S)CO1.OC12CN1[SiH2]2
C[C@]1(S)C[C@]2(O)CN2[SiH2]O1	28.7 ± 0.7

---

# N=C=NN1C=CCC1
N#CNC1C=NCC1	21.6 ± 0.6  ([3,3] sigmatropic shift)
C1=CN=CC1.N#CN	30.0 ± 0.6
N#C[N-][N+]1=CCCC1	43.7 ± 0.6  ([1,6] hydrogen shift)
N=CN1C2C=CCN21	58.9 ± 0.6

---

# BNC(C)(O)/C(=C/N)CS
BN[C@](C)(O)[C@H](C=N)CS	41.0 ± 0.7
B/N=C(C)/C(=C/N)CS.O	56.5 ± 0.7  (loss of water)